Computed reactions, easiest found (gas phase, electronic energies; reactants and products apart; closed-shell steps only; from a machine-learned potential)

reaction, barrier, reaction energy (kcal/mol)
CC/C(=C/Cl)CNC>>C=C(CC)CCl.C=N  57.2 ± 0.6  15.4 ± 0.6
CC/C(=C/Cl)CNC>>C=NC.CC/C=C/Cl  77.5 ± 2.1  20.8 ± 0.6
CC1(CO)OP1.NC1(Br)C=CC1>>C[C@]1(CO)OP1[C@@H]1C[C@@](N)(Br)C1  19.7 ± 0.9  -34.5 ± 0.8